Computed reactions, easiest found (gas phase, electronic energies; reactants and products apart; closed-shell steps only; machine-learned potential)

Reactions of C/C=C/C=C/NC(C)=O
* C/C=C/C=C/N=C(\C)O, Ea = 43.9 ± 0.6 kcal/mol, reaction energy 11.7 ± 0.6 kcal/mol
* C/C=C/C/C=N/C(C)=O, Ea = 75.9 ± 0.6 kcal/mol, reaction energy 11.9 ± 0.6 kcal/mol

Reactions of C=C(C)CCO.O=[O+][O-]
* CC1(CCO)COOO1, Ea = 4.2 ± 0.4 kcal/mol, reaction energy -56.6 ± 0.4 kcal/mol
* C=C(C)CC(O)OOO, Ea = 21.4 ± 2.0 kcal/mol, reaction energy -52.9 ± 0.4 kcal/mol

Reactions of C=C(C)SC.C=P(C)(C)C
* C=C(CP(C)(C)(C)C)SC, Ea = 26.6 ± 0.7 kcal/mol, reaction energy 4.6 ± 0.7 kcal/mol
* CSC1(C)CP(C)(C)(C)C1, Ea = 29.8 ± 0.7 kcal/mol, reaction energy -7.5 ± 0.7 kcal/mol

Reactions of C=C/C=C\C(=O)O.CNC
* [CH2-]/C=C\C(C(=O)O)[NH+](C)C, Ea = 32.9 ± 0.7 kcal/mol, reaction energy 32.4 ± 0.7 kcal/mol
* C=NC.CC/C=C\C(=O)O, Ea = 41.4 ± 0.7 kcal/mol, reaction energy -2.8 ± 0.7 kcal/mol
* CNCC/C=C\CC(=O)O, Ea = 45.3 ± 0.7 kcal/mol, reaction energy -19.5 ± 0.7 kcal/mol

Reactions of C/C=C/c1ccccc1.CS
* CC/C=C1/C=CC=CC1SC, Ea = 40.6 ± 2.1 kcal/mol, reaction energy 9.7 ± 0.8 kcal/mol
* CCC(SC)c1ccccc1, Ea = 42.2 ± 0.8 kcal/mol, reaction energy -21.4 ± 0.8 kcal/mol
* CSC(C)Cc1ccccc1, Ea = 51.8 ± 0.8 kcal/mol, reaction energy -20.8 ± 0.8 kcal/mol
* C/C=C/C1(SC)C=CC=CC1, Ea = 54.8 ± 2.1 kcal/mol, reaction energy 14.5 ± 0.8 kcal/mol
* C/C=C/C1=CC=CCC1SC, Ea = 62.7 ± 2.1 kcal/mol, reaction energy 9.0 ± 0.8 kcal/mol

Reactions of C=C/C=C/CF.[SiH4]
* FCC/C=C\C[SiH3], Ea = 33.1 ± 0.5 kcal/mol, reaction energy -28.3 ± 0.5 kcal/mol
* C/C=C\C([SiH3])CF, Ea = 33.2 ± 0.5 kcal/mol, reaction energy -27.5 ± 0.5 kcal/mol
* FCC/C=C/C[SiH3], Ea = 52.5 ± 0.5 kcal/mol, reaction energy -28.7 ± 0.5 kcal/mol
* C/C=C/C([SiH3])CF, Ea = 52.6 ± 0.5 kcal/mol, reaction energy -28.1 ± 0.5 kcal/mol
* C=CC([SiH3])CCF, Ea = 58.3 ± 0.5 kcal/mol, reaction energy -26.4 ± 0.5 kcal/mol
* FC[C@H]1C[C@@H]1C[SiH3], Ea = 64.5 ± 0.5 kcal/mol, reaction energy -21.9 ± 0.5 kcal/mol

Reactions of C[C@]1(N)CCC(=S)[C@H]([SiH3])O1
* CC(=N)CCC(=S)C(O)[SiH3], Ea = 47.6 ± 0.7 kcal/mol, reaction energy 9.9 ± 0.7 kcal/mol
* CC1(N)CCC(S)=C([SiH3])O1, Ea = 54.4 ± 0.7 kcal/mol, reaction energy -4.8 ± 0.7 kcal/mol
* C=C[C@](C)(N)O[C@@H]([SiH3])C=S, Ea = 71.5 ± 0.8 kcal/mol, reaction energy 27.3 ± 0.7 kcal/mol
* C=C1CCC(=S)C([SiH3])O1.N, Ea = 79.3 ± 0.7 kcal/mol, reaction energy 22.6 ± 0.7 kcal/mol
* CCC(=S)C([SiH3])OC(C)=N, Ea = 96.3 ± 0.7 kcal/mol, reaction energy 8.4 ± 0.7 kcal/mol

Reactions of CC(F)(Cl)CN=C=O
* C=C(F)CN=C=O.Cl, Ea = 56.9 ± 0.6 kcal/mol, reaction energy 23.0 ± 0.6 kcal/mol
* C/C(F)=C/N=C=O.Cl, Ea = 58.2 ± 0.6 kcal/mol, reaction energy 18.4 ± 0.6 kcal/mol
* C/C(F)=C\N=C=O.Cl, Ea = 58.4 ± 0.6 kcal/mol, reaction energy 19.1 ± 0.6 kcal/mol
* C=C(Cl)CN=C=O.F, Ea = 65.1 ± 0.6 kcal/mol, reaction energy 18.7 ± 0.6 kcal/mol
* CC(F)(CCl)N=C=O, Ea = 65.3 ± 0.6 kcal/mol, reaction energy -1.7 ± 0.6 kcal/mol
* C/C(Cl)=C/N=C=O.F, Ea = 66.4 ± 0.6 kcal/mol, reaction energy 14.1 ± 0.6 kcal/mol
* C/C(Cl)=C\N=C=O.F, Ea = 66.9 ± 0.6 kcal/mol, reaction energy 14.0 ± 0.6 kcal/mol
* O=C=NCC(F)CCl, Ea = 83.3 ± 0.6 kcal/mol, reaction energy 5.2 ± 0.6 kcal/mol
* OC1=NCC(F)(Cl)C1, Ea = 84.5 ± 0.6 kcal/mol, reaction energy 2.8 ± 0.6 kcal/mol
* C=C(F)Cl.C=NC=O, Ea = 86.2 ± 0.6 kcal/mol, reaction energy 52.6 ± 0.6 kcal/mol